[1,5] hydrogen shift, calculated barrier and reaction energy (gas phase, no zero-point energy; closed-shell steps only; ±0.6 kcal/mol)

barrier, reaction energy in kcal/mol
C=C(SC)/C(C)=C\P | CS/C(C)=C(\C)C=P | 25.6 | -4.1
C=C=C=C(N)CCC | CC#C/C(N)=C/CC | 56.0 | -9.8
C/C(C=O)=C1/CCNN1 | C/C(=C\O)C1=NNCC1 | 79.0 | -3.0
C=C=C1C/C1=C/Cl | C#CC1=C(CCl)C1 | 59.0 | +4.8
C/N=C(/S)C1=CC1 | C=NC(S)=C1CC1 | 34.8 | -11.0
C=CC1=C(N)CC=C1 | C=CC1=CCCC1=N | 84.2 | -2.9
C=C/C(C)=C(\C)NS | C=C(NS)/C(C)=C\C | 39.3 | +0.5
CC(=C=O)/C=C(\C)CN | C=C(/C=C(/C)C=O)CN | 31.5 | -0.4
COC(O)C(=O)C=C(C)C | C=C(C)/C=C(\O)C(O)OC | 34.0 | +11.0
C=C(Br)C1=C(O)CCC1 | C/C(Br)=C1/CCC=C1O | 77.3 | +1.5
C/N=C1/C(=O)CC1=C=O | C=NC1=C(C=O)CC1=O | 32.9 | +0.2
C/C=C(/C#CO)C(=O)O | CCC(=C=C=O)C(=O)O | 65.1 | -16.1
CC1(F)NC=C(Br)C1=O | CC1(F)N=CC(Br)=C1O | 107.9 | +8.5
C=CC1=C(N)CC=C1 | C/C=C1/C=CCC1=N | 29.4 | -2.3
N#C/C(=N/C(N)O)C(=O)F | N#CC(/N=C(/N)O)=C(/O)F | 46.7 | -12.8